Lowest calculated barriers found (gas phase, electronic energies; products apart)

product, barrier, reaction energy (kcal/mol)

O=C1[C@@H]2[C@H]1N2[SiH3]
O=C=C/C=N\[SiH3]	34.2 ± 0.5	-47.1 ± 0.4
O=C=C/C=N/[SiH3]	35.2 ± 0.4	-48.9 ± 0.5
O=C[C@@H]1[C@@H]2[SiH2]N12	44.6 ± 0.4	-13.1 ± 0.5
[O-]C1=C[N+](=[SiH2])C1	44.7 ± 2.1	-12.4 ± 0.5
O=CC1C=[N+]1[SiH2-]	46.0 ± 0.5	+15.9 ± 0.5
[O-]C1=C=[N+]([SiH3])C1	62.9 ± 0.4	0.0 ± 0.5
[C-]#[O+].[SiH3]N1C=C1	63.4 ± 2.0	+19.9 ± 0.5


CC(C)(N)C1(N=O)C=CO1
CC(C)=N.O/N=C1\C=CO1	25.5 ± 0.7	+5.6 ± 0.7
CC(C)(N)C1=CC(N=O)O1	28.1 ± 0.7	-2.0 ± 0.7
CC(C)(N)/C(=C\C=O)N=O	30.1 ± 0.7	-19.3 ± 0.7
CC(C)(N)/C(=C/C=O)N=O	30.1 ± 0.7	-20.1 ± 0.7


C=C/N=C(/C)CS
C/C=N\C1(C)CS1	34.6 ± 0.5	-1.3 ± 0.5
CC1=NC(C)SC1	35.8 ± 0.5	-24.6 ± 0.5
C/C=N\C(C)=C\S	39.7 ± 0.5	-0.6 ± 0.5
C/C=N/C(C)=C\S	58.0 ± 0.5	-3.0 ± 0.5
C=C(C)/N=C/CS	60.5 ± 2.1	-1.0 ± 0.5
C=CNC(=C)CS	65.2 ± 0.5	+2.7 ± 0.5


C=CP(O)SC(C)=O
CC(=S)OC/C=P\O	39.1 ± 0.6	+21.6 ± 0.6
CC(=S)OC/C=P/O	42.0 ± 0.6	+25.6 ± 0.6
C=C1OCCP(O)S1	57.5 ± 0.6	+9.9 ± 0.6
CC(=S)OC1CP1O	58.6 ± 0.6	+28.2 ± 0.6
C=C=O.C=CP(O)S	60.4 ± 0.6	+32.9 ± 0.6